Computed reactions, easiest found (gas phase, electronic energies; reactants and products apart; closed-shell steps only; from a machine-learned potential)

reaction, barrier, reaction energy (kJ/mol)
C/C=C(/N)OC.C=C=Cc1nc[nH]n1>>C#C[C@H](c1nc[nH]n1)[C@@H](C)[C@@H](N)OC  193 ± 9  -78 ± 4
CCC(=O)C(=C=O)N=S>>CCC(=O)[C]N=S.[C-]#[O+]  79 ± 9  -10 ± 9
CCC(=O)C(=C=O)N=S>>C/C=C1/OC(=O)/C1=N/S  135 ± 9  -14 ± 9
CCC(=O)C(=C=O)N=S>>CCC(=O)SN=C=C=O  143 ± 9  +63 ± 9
CCC(=O)C(=C=O)N=S>>C=C1OC(=O)/C1=N/SC  340 ± 9  -26 ± 9
C=C1C/C(=C(\F)Cl)SC1=S>>FC1(Cl)CC(=C=S)CC1=S  280 ± 9  +42 ± 3
C=C1C/C(=C(\F)Cl)SC1=S>>F[C@]1(Cl)C[C@@]23C[C@@]21SC3=S  352 ± 9  +166 ± 3
C=C1NC(C)COC1=C>>CC1COC2=C(CC2)N1  178 ± 3  +45 ± 3
C=C1NC(C)COC1=C>>C=C1OCC(C)N=C1C  240 ± 3  -42 ± 3
C=C1NC(C)COC1=C>>C=CCOC(=C)C(C)=N  253 ± 3  +39 ± 3
C=C1NC(C)COC1=C>>C=C(C)NC(=C)C(C)=O  279 ± 3  -45 ± 3
C=C1NC(C)COC1=C>>C=CCOC(=C)C(=C)N  323 ± 3  +59 ± 3
C=C1NC(C)COC1=C>>C=C(C)NC(=C)C(=C)O  326 ± 3  +18 ± 3
C=C1NC(C)COC1=C>>C=C1OCC(C)=[NH+][C-]1C  327 ± 3  +87 ± 3
CSN(C)C=O.OC1OCNP1>>CSN(C)COP1NCOC1O  205 ± 4  -51 ± 4
COC[C@]1(F)C[C@H]1C>>CO/C=C1\CC1C.F  293 ± 2  +78 ± 2
COC[C@]1(F)C[C@H]1C>>CCC/C(F)=C/OC  308 ± 9  -30 ± 2
COC[C@]1(F)C[C@H]1C>>CO/C=C(\F)C(C)C  317 ± 9  -33 ± 2
CC(=O)C(F)Cl.O=NC1(O)CO1>>C[C@](O)(O[C@@]1(N=O)CO1)[C@H](F)Cl  150 ± 4  -33 ± 4
OC(=C=S)CCS>>OC1(C=S)CCS1  98 ± 9  -56 ± 2
OC(=C=S)CCS>>[OH+]=C(C=S)CC[S-]  115 ± 9  +47 ± 9
OC(=C=S)CCS>>O[C@]1(C=S)C[C@H]1S  154 ± 9  -9 ± 2
OC(=C=S)CCS>>OC1=CSSCC1  209 ± 2  -121 ± 2